Computed reactant, transition state and product (gas phase, electronic energies; ±0.6 kcal/mol)

COC(=O)/C=C/C=[N+]=[N-] → COC(=O)C1C=CN=N1 (ring closure (ring of 5))

Start (Å)
C 1.193 1.129 0.312
C 0.406 0.191 -0.245
C 2.379 1.699 -0.254
N 2.784 1.294 -1.431
N 3.081 0.901 -2.451
C -0.777 -0.278 0.488
O -1.133 0.106 1.578
O -1.440 -1.214 -0.216
C -2.607 -1.720 0.437
H 0.915 1.502 1.289
H 0.600 -0.244 -1.215
H 2.987 2.451 0.215
H -3.034 -2.445 -0.247
H -2.339 -2.191 1.379
H -3.310 -0.914 0.632

Saddle point (Å), 24 kcal/mol above the start
C 0.971 1.568 0.360
C 0.331 0.527 -0.331
C 2.246 1.927 0.018
N 2.738 1.144 -1.014
N 2.271 0.144 -1.413
C -0.666 -0.292 0.363
O -0.909 -0.238 1.547
O -1.281 -1.138 -0.483
C -2.234 -2.002 0.142
H 0.513 2.016 1.232
H 0.268 0.549 -1.413
H 2.863 2.713 0.411
H -2.620 -2.630 -0.652
H -1.754 -2.602 0.910
H -3.033 -1.420 0.594

Product (Å), -3 kcal/mol from the start
C 0.707 1.918 0.339
C 0.261 0.766 -0.479
C 2.041 1.931 0.258
N 2.501 0.838 -0.546
N 1.534 0.159 -0.964
C -0.543 -0.291 0.251
O -0.684 -0.340 1.444
O -1.059 -1.164 -0.614
C -1.768 -2.252 -0.005
H 0.066 2.591 0.881
H -0.287 1.063 -1.376
H 2.761 2.603 0.690
H -2.078 -2.889 -0.825
H -1.115 -2.788 0.677
H -2.630 -1.877 0.541

Changing bonds at start, saddle and product (Å; atoms numbered as listed): C2–N5 3.54, 2.25, 1.49


CC(CN)[N+](=O)[O-] → C/C=[N+](\[O-])O.C=N

Start (Å)
C 0.143 -1.268 -1.295
C -0.135 -0.559 0.014
C 0.888 0.534 0.319
N 0.633 1.345 1.491
N -1.492 0.081 -0.049
O -1.665 0.940 -0.901
O -2.326 -0.273 0.769
H -0.600 -2.038 -1.493
H 0.142 -0.555 -2.117
H 1.122 -1.741 -1.241
H -0.212 -1.257 0.844
H 1.851 0.035 0.433
H 0.963 1.190 -0.546
H -0.178 1.935 1.357
H 0.464 0.776 2.309

Saddle point (Å), 48 kcal/mol above the start
C 0.121 -1.351 -1.432
C -0.353 -0.864 -0.111
C 1.011 0.890 0.494
N 0.436 1.380 1.561
N -1.330 0.054 -0.083
O -1.702 0.673 -1.092
O -1.737 0.441 1.118
H -0.673 -1.876 -1.965
H 0.425 -0.516 -2.064
H 0.960 -2.031 -1.299
H -0.250 -1.428 0.802
H 1.930 0.317 0.558
H 0.729 1.299 -0.470
H -0.782 1.158 1.456
H 0.815 0.998 2.420

Product (Å), +26 kcal/mol from the start
C -0.993 -2.263 -1.659
C -1.033 -1.749 -0.269
C 1.446 2.589 0.641
N 0.887 2.075 1.661
N -0.389 -0.667 0.048
O 0.310 0.065 -0.694
O -0.499 -0.290 1.374
H -1.991 -2.547 -1.987
H -0.596 -1.500 -2.322
H -0.357 -3.146 -1.731
H -1.562 -2.220 0.540
H 1.971 3.540 0.667
H 1.386 2.044 -0.294
H 0.025 0.556 1.430
H 0.992 2.657 2.487

Bond lengths, start to saddle to product (Å; atoms in order): C2–C3 1.53, 2.30, 5.08; N4–H14 1.01, 1.24, 1.76; O7–H14 3.14, 1.24, 1.00


NC[C@H](O)C[C@H]1CO1 → O[C@H]1CNC[C@@H](O)C1

Start (Å)
C -0.047 -1.327 0.578
C 0.932 -0.174 0.840
C 0.346 1.208 1.154
N 0.008 1.952 -0.054
C -0.709 -1.483 -0.770
C -1.309 -0.425 -1.577
O -0.022 -0.983 -1.929
O 1.919 -0.078 -0.172
H 0.523 -2.244 0.745
H -0.830 -1.309 1.341
H 1.465 -0.467 1.748
H 1.089 1.730 1.766
H -0.552 1.088 1.763
H 0.853 2.075 -0.599
H -0.320 2.875 0.191
H -1.105 -2.481 -0.928
H -2.098 -0.694 -2.268
H -1.260 0.597 -1.229
H 1.472 -0.257 -1.010

Saddle point (Å), 48 kcal/mol above the start
C 0.025 -1.347 0.600
C 0.981 -0.195 0.922
C 0.358 1.200 0.885
N -0.095 1.559 -0.456
C -0.603 -1.258 -0.791
C -1.507 -0.127 -0.977
O 0.240 -0.707 -1.760
O 2.120 -0.242 0.085
H 0.605 -2.267 0.663
H -0.766 -1.405 1.353
H 1.341 -0.338 1.942
H 1.108 1.903 1.256
H -0.501 1.238 1.562
H 0.590 1.323 -1.162
H -0.363 2.531 -0.525
H -1.039 -2.227 -1.067
H -1.930 -0.023 -1.963
H -1.967 0.435 -0.179
H 1.757 -0.449 -0.797

Product (Å), -32 kcal/mol from the start
C 0.115 -1.286 0.548
C 0.977 -0.112 1.012
C 0.219 1.207 0.864
N -0.340 1.339 -0.479
C -0.516 -1.010 -0.812
C -1.312 0.286 -0.746
O 0.486 -0.871 -1.819
O 2.220 -0.080 0.333
H 0.725 -2.188 0.508
H -0.686 -1.456 1.274
H 1.217 -0.232 2.069
H 0.913 2.026 1.043
H -0.568 1.237 1.631
H 0.616 0.086 -1.895
H -0.748 2.253 -0.608
H -1.158 -1.839 -1.106
H -1.792 0.474 -1.706
H -2.088 0.210 0.028
H 2.073 -0.439 -0.548

Changing bonds at start, saddle and product (Å; atoms numbered as listed): N4–H14 1.01, 1.01, 2.12; C6–O7 1.45, 2.00, 2.39; N4–C6 3.11, 2.26, 1.46; O7–H14 3.45, 2.15, 0.97